Computed activation energies (gas phase, no zero-point energy; relative to separate molecules; ±0.8 kcal/mol)

reaction, barrier (kcal/mol)
CP(S)CF.C[C@@]1(N)O[C@H]1N >> CC(=N)C(N)OCP(C)S.F  52.9